Lowest calculated barriers found (gas phase, no zero-point energy; reactants and products apart; from a machine-learned potential)

{
 "reactant": "C=[O+][O-].COC(=O)CC(F)(F)F",
 "reactions_kj_mol": [
  {
   "product": "COC1(CC(F)(F)F)OCOO1",
   "reaction_energy": -171,
   "barrier": -7,
   "error": 4,
   "type": "[3+2] cycloaddition"
  },
  {
   "product": "C=O.COOC(=O)CC(F)(F)F",
   "reaction_energy": -123,
   "barrier": 90,
   "error": 4
  }
 ]
}


{
 "reactant": "C=[O+][O-].COC(C)=O",
 "reactions_kj_mol": [
  {
   "product": "COC1(C)OCOO1",
   "reaction_energy": -171,
   "barrier": -3,
   "error": 1,
   "type": "[3+2] cycloaddition"
  },
  {
   "product": "C=C(OC)OCOO",
   "reaction_energy": -78,
   "barrier": 50,
   "error": 1,
   "type": "addition"
  },
  {
   "product": "C=O.CC(=O)[O+](C)[O-]",
   "reaction_energy": 79,
   "barrier": 93,
   "error": 1,
   "type": "substitution at oxygen"
  }
 ]
}


{
 "reactant": "C=[O+][O-].CC#CCOC(C)=O",
 "reactions_kj_mol": [
  {
   "product": "CC#CCOC1(C)OCOO1",
   "reaction_energy": -171,
   "barrier": -5,
   "error": 2,
   "type": "[3+2] cycloaddition"
  },
  {
   "product": "CC(=O)OCC1=C(C)OOC1",
   "reaction_energy": -343,
   "barrier": 4,
   "error": 2,
   "type": "[3+2] cycloaddition"
  },
  {
   "product": "CC#CCOC(=O)CCOO",
   "reaction_energy": -220,
   "barrier": 91,
   "error": 2,
   "type": "addition"
  }
 ]
}